Calculated reactions (gas phase, electronic energies; relative to separate molecules; closed-shell steps only)

Reactant: CCC(=S)[C@]12C[C@@]1(C)OCO2
Product: CCC1=C2OCOC2(C)CS1
Barrier: 35 ± 2 kcal/mol

Reactant: CCC(=S)[C@]12C[C@@]1(C)OCO2
Product: C=C1C/C(=C(/S)CC)OCO1
Barrier: 41 ± 1 kcal/mol

Reactant: CCC(=S)[C@]12C[C@@]1(C)OCO2
Product: C=C1CC1(OCO)C(=S)CC
Barrier: 82 ± 1 kcal/mol

Reactant: CCC(=S)[C@]12C[C@@]1(C)OCO2
Product: CCC(=S)C1(OCO)C=C1C
Barrier: 82 ± 1 kcal/mol


Reactant: N/C(O)=N\CO.OC1=CON1
Product: N[C@](O)(/N=C/O)[C@@H]1ON[C@H]1O
Barrier: 40 ± 1 kcal/mol


Reactant: CC/C(C)=C/C(C)(C)C
Product: C.C=C(C=C(C)C)CC
Barrier: 81 ± 1 kcal/mol

Reactant: CC/C(C)=C/C(C)(C)C
Product: CC(C)C.CCC1=CC1
Barrier: 118 ± 2 kcal/mol


Reactant: CN1COC1=C=S
Product: C=[N+](C)C([O-])=C=S
Barrier: 28 ± 2 kcal/mol

Reactant: CN1COC1=C=S
Product: C=O.CN=C=C=S
Barrier: 40 ± 2 kcal/mol

Reactant: CN1COC1=C=S
Product: C=[N+]1CO/C1=C\[S-]
Barrier: 45 ± 2 kcal/mol


Reactant: C=C(N)/C(=C/C(C)C)OC
Product: COC1(CC(C)C)CC1=N
Barrier: 58 ± 1 kcal/mol

Reactant: C=C(N)/C(=C/C(C)C)OC
Product: C=O.CC(N)=C=CC(C)C
Barrier: 64 ± 1 kcal/mol

Reactant: C=C(N)/C(=C/C(C)C)OC
Product: CC(C)/C=C1\OCC1(C)N
Barrier: 64 ± 2 kcal/mol

Reactant: C=C(N)/C(=C/C(C)C)OC
Product: C.C=C/C=C(\OC)C(=C)N
Barrier: 80 ± 2 kcal/mol


Reactant: CC(C)[C@H](O)[C@@H](C)C#N
Product: CC(C)C=O.CC=C=N
Barrier: 54 ± 1 kcal/mol

Reactant: CC(C)[C@H](O)[C@@H](C)C#N
Product: CC(C)[C@@H]1OC(=N)[C@@H]1C
Barrier: 83 ± 1 kcal/mol

Reactant: CC(C)[C@H](O)[C@@H](C)C#N
Product: CC(C)C=O.CCC#N
Barrier: 90 ± 1 kcal/mol

Reactant: CC(C)[C@H](O)[C@@H](C)C#N
Product: CC(C#N)C=O.CCC
Barrier: 90 ± 1 kcal/mol

Reactant: CC(C)[C@H](O)[C@@H](C)C#N
Product: CC(C)[C@H](O)[C@]1(C)C=N1
Barrier: 91 ± 2 kcal/mol


Reactant: CCC1(C)BN=C(NC)N1N
Product: B/N=C(/NC)N(N)C(=C)CC
Barrier: 50 ± 1 kcal/mol

Reactant: CCC1(C)BN=C(NC)N1N
Product: CC/C(C)=[BH-]/N=C(\N=[NH2+])NC
Barrier: 66 ± 2 kcal/mol

Reactant: CCC1(C)BN=C(NC)N1N
Product: CNC1=[N+](N)C2(C)[BH-](N1)C2C
Barrier: 71 ± 1 kcal/mol

Reactant: CCC1(C)BN=C(NC)N1N
Product: CC[C@]1(C)[BH-]=N[C@@]2([NH2+]C)NN12
Barrier: 85 ± 1 kcal/mol

Reactant: CCC1(C)BN=C(NC)N1N
Product: CCC1(C)B=[NH+][C-](NC)N1N
Barrier: 100 ± 1 kcal/mol


Reactant: CC1=CC2(CCC=C2C)C1
Product: C=C(C)/C=C1/CCC=C1C
Barrier: 31 ± 1 kcal/mol

Reactant: CC1=CC2(CCC=C2C)C1
Product: C=C(C)CC1=C(C)C=CC1
Barrier: 61 ± 1 kcal/mol

Reactant: CC1=CC2(CCC=C2C)C1
Product: C=C=CCCC1=CC(C)C1
Barrier: 68 ± 1 kcal/mol


Reactant: CC1CCBO1
Product: CC1=[O+][BH2-]CC1
Barrier: 60 ± 1 kcal/mol

Reactant: CC1CCBO1
Product: BOC(C)C=C
Barrier: 66 ± 1 kcal/mol

Reactant: CC1CCBO1
Product: C=CCCBO
Barrier: 69 ± 1 kcal/mol

Reactant: CC1CCBO1
Product: C/C=C/CBO
Barrier: 78 ± 1 kcal/mol

Reactant: CC1CCBO1
Product: C/C=C\CBO
Barrier: 81 ± 1 kcal/mol

Reactant: CC1CCBO1
Product: CB1CC(C)O1
Barrier: 86 ± 1 kcal/mol

Reactant: CC1CCBO1
Product: CCCCB=O
Barrier: 86 ± 2 kcal/mol


Reactant: C/N=C/C1=C(C)CN1C
Product: C=C(C)C(/C=N/C)=N/C
Barrier: 32 ± 1 kcal/mol


Reactant: O=C1C(CO)=CCN1S
Product: OCC1=CC[N+]([S-])=C1O
Barrier: 11 ± 1 kcal/mol

Reactant: O=C1C(CO)=CCN1S
Product: [O-]C1=C(CO)CC=[N+]1S
Barrier: 48 ± 1 kcal/mol

Reactant: O=C1C(CO)=CCN1S
Product: OC12OCC1=CCN2S
Barrier: 58 ± 1 kcal/mol

Reactant: O=C1C(CO)=CCN1S
Product: [O-]C1=C(CO)C=C[NH+]1S
Barrier: 69 ± 1 kcal/mol

Reactant: O=C1C(CO)=CCN1S
Product: OCc1ccn(S)c1O
Barrier: 105 ± 1 kcal/mol


Reactant: CC#CC(S)C(=O)Cl
Product: CC#CC1SC1=O.Cl
Barrier: 42 ± 1 kcal/mol

Reactant: CC#CC(S)C(=O)Cl
Product: CC#C[C@H]1S[C@]1(O)Cl
Barrier: 45 ± 1 kcal/mol

Reactant: CC#CC(S)C(=O)Cl
Product: CC#CC(S)=C=O.Cl
Barrier: 48 ± 1 kcal/mol

Reactant: CC#CC(S)C(=O)Cl
Product: C/C=C1/SC1C(=O)Cl
Barrier: 59 ± 1 kcal/mol

Reactant: CC#CC(S)C(=O)Cl
Product: CC(=C=CS)C(=O)Cl
Barrier: 65 ± 1 kcal/mol

Reactant: CC#CC(S)C(=O)Cl
Product: CC1=C=CC(S)(Cl)O1
Barrier: 66 ± 1 kcal/mol

Reactant: CC#CC(S)C(=O)Cl
Product: Cc1cc(S)c(Cl)o1
Barrier: 69 ± 1 kcal/mol

Reactant: CC#CC(S)C(=O)Cl
Product: CC#C/C(S)=C(/O)Cl
Barrier: 70 ± 1 kcal/mol

Reactant: CC#CC(S)C(=O)Cl
Product: C=C=C=CC(=O)Cl.S
Barrier: 71 ± 1 kcal/mol